Computed reactions, easiest found (gas phase, no zero-point energy; products apart)

**C=C=NN(C)/C=C(/C)Cl**
→ C/N=C\C(C)(Cl)CC#N: barrier 89 ± 3 kJ/mol, ΔE = -203 ± 3 kJ/mol  ([3,3] sigmatropic shift)
→ C/C(Cl)=C/N(C)CC#N: barrier 91 ± 9 kJ/mol, ΔE = -182 ± 3 kJ/mol  ([1,3] shift of a group)
→ C=C=CN(C)N=C=C.Cl: barrier 300 ± 3 kJ/mol, ΔE = 134 ± 3 kJ/mol  (loss of hydrogen chloride)